Easiest reactions found, calculated (gas phase, electronic energies; relative to separate molecules; ±0.6 kcal/mol)

reaction, barrier, reaction energy (kcal/mol)
C/C(=C/N)CC#CN>>CC1(C=N)C/C1=C\N  45.7  -1.6
C/C(=C/N)CC#CN>>CC1(CN)CC1=C=N  53.0  +6.9
C/C=N\C=N.CC(Cl)CCP>>CCN(C=N)PCCC(C)Cl  53.4  -31.9